Lowest calculated barriers found (electronic energies, gas phase; products apart; from a machine-learned potential)

reactant: O=C(F)C1=CC=NCC1(F)S
product: O=C(F)[C@@]12C=CNC[C@]1(F)S2
barrier: 1.65 ± 0.03 eV
reaction energy: 0.15 ± 0.03 eV

reactant: O=C(F)C1=CC=NCC1(F)S
product: F.O=C(F)C1=CC=NCC1=S
barrier: 1.95 ± 0.03 eV
reaction energy: 0.33 ± 0.03 eV

reactant: O=C(F)C1=CC=NCC1(F)S
product: O=C(F)[C@@H]1C=CN=C[C@]1(F)S
barrier: 2.07 ± 0.03 eV
reaction energy: 0.17 ± 0.03 eV

reactant: O=C(F)C1=CC=NCC1(F)S
product: O=C(F)[C@@]12CC=NC[C@]1(F)S2
barrier: 2.70 ± 0.09 eV
reaction energy: 0.06 ± 0.03 eV

reactant: O=C(F)C1=CC=NCC1(F)S
product: O=C(F)[C@@]12C[C@@H]1N=C[C@@]2(F)S
barrier: 3.16 ± 0.03 eV
reaction energy: 0.41 ± 0.03 eV